Computed reactant, transition state and product (gas phase, electronic energies; machine-learned potential, ±3 kJ/mol)

C/C=C(/C)[C@@H]1C[C@@]1(N)O → CC/C(C)=C\CC(=N)O

Reactant (Å):
C 0.06 -1.71 -2.02
C -0.46 -1.72 -0.62
C -0.71 -0.67 0.17
C -1.35 -0.84 1.52
C -0.42 0.75 -0.18
C 0.81 1.21 -0.97
C 0.71 1.50 0.49
N 1.50 0.83 1.47
O 0.51 2.84 0.80
H -0.50 -2.42 -2.63
H -0.02 -0.73 -2.48
H 1.11 -2.02 -2.07
H -0.70 -2.70 -0.21
H -0.71 -0.47 2.32
H -1.58 -1.89 1.71
H -2.28 -0.27 1.57
H -1.30 1.37 -0.32
H 0.67 2.03 -1.66
H 1.52 0.45 -1.26
H 2.47 1.10 1.38
H 1.44 -0.17 1.36
H 0.23 2.87 1.72

Transition state (Å), 134 kJ/mol above it:
C 0.90 -1.79 -1.12
C 0.05 -1.45 0.08
C -0.93 -0.44 0.09
C -2.09 -0.61 1.04
C -0.80 0.81 -0.50
C 0.42 1.46 -1.11
C 0.98 1.49 0.26
N 1.72 0.48 0.76
O 0.65 2.52 1.07
H 0.76 -2.83 -1.40
H 0.63 -1.18 -1.99
H 1.98 -1.67 -0.95
H -0.18 -2.30 0.71
H -1.75 -0.46 2.07
H -2.51 -1.61 0.98
H -2.87 0.11 0.84
H -1.56 1.53 -0.23
H 0.19 2.44 -1.52
H 1.01 0.87 -1.79
H 2.33 0.12 0.03
H 1.01 -0.47 0.84
H 1.04 2.32 1.92

Product (Å), at -97 kJ/mol:
C 0.01 -2.40 -1.31
C 0.30 -1.47 -0.14
C -0.77 -0.42 0.06
C -2.13 -0.94 0.44
C -0.56 0.89 -0.07
C 0.73 1.57 -0.45
C 1.43 2.13 0.76
N 2.53 1.79 1.27
O 0.71 3.13 1.32
H -0.92 -2.95 -1.17
H -0.07 -1.84 -2.24
H 0.81 -3.13 -1.43
H 0.36 -2.06 0.78
H -2.06 -1.60 1.31
H -2.57 -1.52 -0.37
H -2.80 -0.13 0.68
H -1.39 1.56 0.14
H 0.51 2.39 -1.12
H 1.40 0.89 -0.96
H 2.96 1.03 0.75
H 1.27 -1.01 -0.27
H 1.22 3.41 2.09

Bond lengths, start to saddle to product (Å; atoms in order): C5-C7 1.51, 2.05, 2.49; N8-H21 1.01, 1.18, 3.43; C2-H21 3.15, 1.57, 1.09


CC=C=C(CC)SC(C)=O → CCC#CC(C)OC(C)=S ([3,3] sigmatropic shift)

Reactant (Å):
C -2.76 0.27 -1.67
C -1.73 1.25 -1.19
C -0.79 0.95 -0.33
C 0.13 0.59 0.52
C 0.01 0.70 2.02
C 1.08 1.61 2.63
S 1.62 -0.15 -0.11
C 0.98 -1.63 -0.89
C 2.08 -2.43 -1.53
O -0.18 -1.93 -0.93
H -2.73 0.19 -2.75
H -3.76 0.60 -1.39
H -2.58 -0.71 -1.24
H -1.76 2.26 -1.58
H 0.09 -0.30 2.45
H -0.98 1.08 2.25
H 0.98 1.65 3.71
H 2.08 1.24 2.39
H 1.00 2.62 2.23
H 2.11 -2.18 -2.59
H 1.85 -3.49 -1.43
H 3.05 -2.22 -1.10

Transition state (Å), 183 kJ/mol above it:
C -2.52 -0.55 -1.60
C -1.34 0.31 -1.21
C -1.19 0.64 0.16
C -0.21 0.62 0.96
C 0.14 0.98 2.36
C 1.16 2.11 2.46
S 1.59 -0.24 0.21
C 0.94 -0.99 -1.15
C 1.63 -2.20 -1.69
O -0.10 -0.66 -1.80
H -2.44 -0.87 -2.63
H -3.43 0.04 -1.47
H -2.58 -1.42 -0.95
H -1.19 1.16 -1.87
H 0.50 0.10 2.89
H -0.80 1.28 2.84
H 1.35 2.36 3.51
H 2.11 1.83 2.01
H 0.79 3.00 1.95
H 1.66 -2.15 -2.78
H 1.06 -3.08 -1.40
H 2.64 -2.28 -1.29

Product (Å), at +47 kJ/mol:
C -2.02 0.07 -1.92
C -0.63 0.21 -1.33
C -0.65 0.40 0.12
C -0.69 0.55 1.31
C -0.66 0.77 2.76
C 0.30 1.89 3.15
S 2.36 0.25 -1.30
C 1.40 -1.03 -1.63
C 1.89 -2.40 -1.96
O 0.07 -1.02 -1.66
H -1.95 -0.09 -2.99
H -2.58 0.98 -1.72
H -2.54 -0.77 -1.46
H -0.09 1.03 -1.80
H -0.37 -0.16 3.25
H -1.67 1.00 3.10
H 0.31 2.02 4.23
H 1.31 1.66 2.81
H -0.01 2.83 2.70
H 1.51 -2.70 -2.94
H 1.50 -3.11 -1.23
H 2.97 -2.43 -1.97

Bond lengths, start to saddle to product (Å; atoms in order): C4-S7 1.78, 2.14, 4.03; C2-O10 3.55, 1.68, 1.45